Lowest calculated barriers found (gas phase, no zero-point energy; reactants and products apart; closed-shell steps only; machine-learned potential)

reactant: NO[C@@H]1O[C@]2(N)C[C@H]1C2
product: N=C1CC(C(O)ON)C1
barrier: 202 ± 3 kJ/mol
reaction energy: -5 ± 3 kJ/mol

reactant: NO[C@@H]1O[C@]2(N)C[C@H]1C2
product: NO[C@H](O)[C@@H]1C=C(N)C1
barrier: 228 ± 3 kJ/mol
reaction energy: 15 ± 3 kJ/mol

reactant: NO[C@@H]1O[C@]2(N)C[C@H]1C2
product: C=CC(ON)OC(=C)N
barrier: 272 ± 9 kJ/mol
reaction energy: 33 ± 3 kJ/mol

---

reactant: CPCl.N=CC1CO1
product: CP(Cl)NCC1CO1
barrier: 131 ± 2 kJ/mol
reaction energy: -149 ± 2 kJ/mol

reactant: CPCl.N=CC1CO1
product: CP(Cl)[C@@H](N)[C@@H]1CO1
barrier: 276 ± 2 kJ/mol
reaction energy: -105 ± 2 kJ/mol

---

reactant: C=C(Br)CN1NCOC1C
product: C=C(Br)C/N=[NH+]\[CH2-].CC=O
barrier: 183 ± 3 kJ/mol
reaction energy: 142 ± 3 kJ/mol

reactant: C=C(Br)CN1NCOC1C
product: C=C(Br)C[N+](=N)[CH-]C.C=O
barrier: 187 ± 3 kJ/mol
reaction energy: 167 ± 3 kJ/mol

reactant: C=C(Br)CN1NCOC1C
product: C=C(Br)/C=N/C(C)OCN
barrier: 265 ± 3 kJ/mol
reaction energy: -64 ± 3 kJ/mol

reactant: C=C(Br)CN1NCOC1C
product: C=NN(CC(=C)Br)C(C)O
barrier: 302 ± 3 kJ/mol
reaction energy: 4 ± 3 kJ/mol

reactant: C=C(Br)CN1NCOC1C
product: C=CN(CC(=C)Br)NCO
barrier: 327 ± 3 kJ/mol
reaction energy: 45 ± 3 kJ/mol